Calculated reaction energies (electronic energies, gas phase; products apart; ±0.6 kcal/mol)

CC[C:1](C)(/C=N\[CH2:3]F)[NH2:2]>>CC/[C:1](C)=C/N=[CH:3]\F.[NH3:2]
broken C1–N2, C3–H4; formed N2–H4
reaction energy +1.7 kcal/mol

CC[C:1](/C=N\CF)([CH3:2])[NH2:3]>>CC[C:1](/C=N\CF)=[CH2:2].[NH3:3]
broken C1–N3, C2–H4; formed N3–H4
reaction energy +13.8 kcal/mol

CCC(C)(N)/[CH:1]=[N:2]\CF>>CCC(C)(N)[C:1][NH:2]CF
broken C1–H3; formed N2–H3
reaction energy +32.2 kcal/mol

CC[C:1](C)(N)/[CH:2]=N\CF>>CC[CH:1](C)N.FC[N+]#[C-:2]
broken C1–C2, C2–H3; formed C1–H3
reaction energy +23.2 kcal/mol